Isomers, calculated energies in kcal/mol (gas phase, no zero-point energy; best shapes found; ±0.6 kcal/mol)

CC1(C)CN=C(O)C1  0.0
C=C(C)CNC(C)=O  5.3
C=C(C)CCC(=N)O  13.2
C=C(C)CNC(=C)O  30.3
C=C(C)C[NH2+]C(=C)[O-]  49.5